Calculated relative energies of isomers, kcal/mol (gas phase, electronic energies; best shapes found; from a machine-learned potential, ±0.7 kcal/mol)

CSc1cccnc1C#N  0.0
CN=C=C1N=CC=CC1=S  32.9
C=[S+][C-]1CC=CN=C1C#N  52.6

[N-]=[N+]=NC(=O)c1ccccn1  0.0
c1ccc(-c2nnno2)nc1  12.9
[N-]=[N+]=NC1C=CC=NC1=C=O  47.5

FC(F)(F)Oc1ncccc1-c1cccs1  0.0
O=C1N=CC=C/C1=C1\SC=CC1C(F)(F)F  27.6
C=C=CC(=S)c1cccnc1OC(F)(F)F  46.3

CCC/C(=N/CC)OC  0.0
CC/C=C(\NCC)OC  8.0
CCNC(OC)C1CC1  19.6